Computed reactions, easiest found (electronic energies, gas phase; closed-shell steps only; machine-learned potential)

CC(C)/C(N)=C\Br
→ CC(C)C(=N)CBr: Ea = 244 ± 2 kJ/mol, ΔE -18 ± 2 kJ/mol  ([1,3] hydrogen shift)
→ CC(C)/C([NH3+])=[C-]\Br: Ea = 284 ± 2 kJ/mol, ΔE 261 ± 2 kJ/mol  ([1,3] hydrogen shift)
→ C[C@H]1C[C@@]1(N)CBr: Ea = 318 ± 9 kJ/mol, ΔE 28 ± 2 kJ/mol
→ CC(C)=C([NH3+])[CH-]Br: Ea = 331 ± 2 kJ/mol, ΔE 266 ± 2 kJ/mol  ([1,3] hydrogen shift)